[1,3] hydrogen shift: 15 computed examples (electronic energies, gas phase; closed-shell steps only; ±0.7 kcal/mol)

(barrier, reaction energy; kcal/mol)
COCC(CN)OC(C)=O | COC[C-](C[NH3+])OC(C)=O | 63 | 54
CC(=O)OC(O)C[N+](=O)[O-] | CC(=O)OC(O)/C=[N+](\[O-])O | 63 | 10
CCN(C)C(S)C(=O)S | CC[NH+](C)C([S-])C(=O)S | 26 | 6
CCC(OC(C)=O)[Si](C)(C)C | C=C(O)OC(CC)[Si](C)(C)C | 73 | 29
CC(=[OH+])c1ccc(F)cc1 | C=C([OH2+])c1ccc(F)cc1 | 74 | 39
NC(N)(S)OCCl | NC([NH3+])([S-])OCCl | 28 | 11
C#CCC([SiH2]C#N)C(C)=O | C#CC/C([SiH2]C#N)=C(\C)O | 60 | 10
N=C(Cl)CCl | N/C(Cl)=C/Cl | 89 | 8
COC(CC(=O)O)OC(C)=O | COC(C=C(O)O)OC(C)=O | 75 | 24
CC(=O)OC(C[N+](=O)[O-])C(F)F | CC(=O)OC(/C=[N+](\[O-])O)C(F)F | 67 | 14
C=COC#CC(=S)N=C(O)O | C=COC#CC(=S)NC(=O)O | 29 | -13
COC(=O)CC=[OH+] | C/[O+]=C(O)/C=C/O | 40 | -9
CC(=O)OC(C=O)CN | C=C(O)OC(C=O)CN | 78 | 28
CN=C=C(C)C(C)=N | C=C(/C=N/C)C(C)=N | 72 | -3
CC(=O)OC(CBr)C(F)(F)F | C=C(O)OC(CBr)C(F)(F)F | 78 | 28